Calculated reactions and barriers (electronic energies, gas phase; reactants and products apart; closed-shell steps only; from a machine-learned potential)

C/[C:1](F)=C(/Cl)[NH2:2].C1C[CH:4]=[CH:3]1 → C[C:1](F)(C(Cl)=[NH:2])[CH:3]1CC[CH2:4]1 (addition): broken N2–H5; formed C1–C3, H5–C4; Ea = 26.2 ± 0.7 kcal/mol; ΔE -38.8 ± 0.7 kcal/mol

C1C[CH:4]=[CH:3]1.N/[C:2](Cl)=C(/F)[CH3:1] → N[C:2](Cl)(C(F)=[CH2:1])[CH:4]1CC[CH2:3]1 (addition): broken C1–H5; formed C2–C4, H5–C3; Ea = 33.1 ± 0.7 kcal/mol; ΔE -31.6 ± 0.7 kcal/mol

C/[C:1](F)=[C:2](\N)Cl.C1=[CH:3]C[CH2:4]1 → C[C@@H:1](F)[C@:2](N)(Cl)[C@H:3]1C=[CH:4]C1 (addition): broken C4–H5; formed C1–H5, C2–C3; Ea = 38.1 ± 0.7 kcal/mol; ΔE -31.4 ± 0.7 kcal/mol

C/[C:1](F)=C(/Cl)[NH2:2].C1=CCC1 → C1=CCC1.C[CH:1](F)C(Cl)=[NH:2] (hydrogen shift, carried by another molecule): broken N2–H3; formed C1–H3; Ea = 64.2 ± 0.7 kcal/mol; ΔE -7.2 ± 0.7 kcal/mol

CC[C@@H]1[C@@H]2N[C@H:1]1[NH:2]N2 → CC[C@@H]1[C@@H](N[NH-:2])[NH+]=[CH:1]1 (ring opening): broken C1–N2; Ea = 51.7 ± 2.1 kcal/mol; ΔE 50.4 ± 2.1 kcal/mol

CC[C@H]1[C@@H]2N[NH:1][C@H:2]1[NH:3]2 → CC[C@H]1[C@H](N[NH2:1])[N:3]=[CH:2]1 (rearrangement): broken N1–C2, N3–H4; formed N1–H4; Ea = 58.8 ± 2.1 kcal/mol; ΔE -1.0 ± 0.6 kcal/mol

CC[C@H]1[C@@H]2N[NH:1][C@H:2]1[NH:3]2 → CC[C@H]1[C@@H]([NH2:3])N[N:1]=[CH:2]1 (rearrangement): broken N1–H4, C2–N3; formed N3–H4; Ea = 63.7 ± 0.6 kcal/mol; ΔE -31.1 ± 0.6 kcal/mol

CCC1=C[CH2:1][C:2](C)=C1C → CCC1=C(C)[CH:2](C)[CH:1]=C1 ([1,5] hydrogen shift): broken C1–H3; formed C2–H3; Ea = 32.1 ± 0.4 kcal/mol; ΔE 2.8 ± 0.4 kcal/mol

CCC1=[CH:1][CH2:2]C(C)=C1C → CCC1=C(C)C(C)=[CH:2][CH2:1]1 ([1,5] hydrogen shift): broken C2–H3; formed C1–H3; Ea = 32.6 ± 0.4 kcal/mol; ΔE 0.2 ± 0.4 kcal/mol

CC1=C(C)[C:2](C[CH3:1])=[CH:3]C1 → CC1=C(C)[C:2]2(C[CH2:1]2)[CH2:3]C1 (rearrangement): broken C1–H4; formed C1–C2, C3–H4; Ea = 79.6 ± 2.0 kcal/mol; ΔE 11.8 ± 0.4 kcal/mol

CCC1=C[CH2:1][C:2]([CH3:3])=C1C → CC/C(C=[CH2:1])=C(\C)[CH:2]=[CH2:3] (rearrangement): broken C1–C2, C3–H4; formed C2–H4; Ea = 102.4 ± 0.4 kcal/mol; ΔE 22.8 ± 0.4 kcal/mol

C/[C:3](N=[C:2]=C(F)N=[CH2:1])=[CH:4]/C → C[C@@:3]12N=[C:2]1C(F)=N[CH2:1][C@@H:4]2C (rearrangement): formed C1–C4, C2–C3; Ea = 38.9 ± 0.7 kcal/mol; ΔE -4.3 ± 0.7 kcal/mol

FC1=C[O:1][CH2:2]N1 → F/C(=C/[O-:1])[NH+]=[CH2:2] (ring opening): broken O1–C2; Ea = 26.4 ± 0.4 kcal/mol; ΔE 9.9 ± 0.4 kcal/mol

CC1C[CH2:1][CH2:2][BH:3]O1 → CC(C[CH:1]=[CH2:2])O[BH2:3] (rearrangement): broken C1–H4, C2–B3; formed B3–H4; Ea = 50.4 ± 0.5 kcal/mol; ΔE 29.2 ± 0.5 kcal/mol

B1CCC[CH:2]([CH3:1])[O:3]1 → B(CCC[CH:2]=[CH2:1])[OH:3] (rearrangement): broken C1–H4, C2–O3; formed O3–H4; Ea = 67.3 ± 0.5 kcal/mol; ΔE 14.1 ± 0.5 kcal/mol

CC1C[CH2:1][CH2:2][BH:3]O1 → CC1C[CH2:1][B:3]([CH3:2])O1 (rearrangement): broken C1–C2, B3–H4; formed C1–B3, C2–H4; Ea = 74.7 ± 0.5 kcal/mol; ΔE -10.1 ± 0.5 kcal/mol

CC1OB[CH2:3][CH2:2][CH2:1]1 → CC(OB[CH3:3])[CH:1]=[CH2:2] (rearrangement): broken C1–H4, C2–C3; formed C3–H4; Ea = 92.3 ± 2.1 kcal/mol; ΔE 18.9 ± 0.5 kcal/mol

FC(C=[CH2:1])=[CH2:2].N#CCS[CH:3]=[O:4] → N#CCS[CH:3]1[CH2:1]C=C(F)[CH2:2][O:4]1 ([4+2] cycloaddition): formed C1–C3, C2–O4; Ea = 34.3 ± 0.8 kcal/mol; ΔE -18.2 ± 0.8 kcal/mol

C=C[C:1](F)=[CH2:2].N#CCS[CH:3]=O → C=C[C:1](F)([CH3:2])[C:3](=O)SCC#N (addition): broken C3–H4; formed C1–C3, C2–H4; Ea = 44.9 ± 2.2 kcal/mol; ΔE -27.8 ± 0.8 kcal/mol

CC(C)[CH:2]([NH:1]C)[CH2:3][CH2:4][F:5] → CC(C)/[CH:2]=[N:1]/C.[CH2:3]=[CH2:4].[FH:5] (fragmentation): broken N1–H6, C2–C3, C4–F5; formed F5–H6; Ea = 57.7 ± 0.6 kcal/mol; ΔE 28.5 ± 0.6 kcal/mol

CNC(C(C)C)[CH2:1][CH2:2][F:3] → CNC(C(C)C)[CH:1]=[CH2:2].[FH:3] (loss of hydrogen fluoride): broken C1–H4, C2–F3; formed F3–H4; Ea = 61.5 ± 0.6 kcal/mol; ΔE 11.7 ± 0.6 kcal/mol

C[NH:1][CH:2](CCF)[CH:3](C)C → C/[N:1]=[CH:2]/CCF.C[CH2:3]C (fragmentation): broken N1–H4, C2–C3; formed C3–H4; Ea = 101.7 ± 0.6 kcal/mol; ΔE 15.0 ± 0.6 kcal/mol